Loss of carbon monoxide, calculated barrier and reaction energy (gas phase, no zero-point energy; reactants and products apart; closed-shell steps only)

(barrier, reaction energy; kcal/mol)
CCC(S)SC.O=C1OOC1=O → CCC(SC)[SH]=O.O=C=O.[C-]#[O+]: 6.4 ± 0.8, -63.9 ± 0.8
O=C1[C@@H]2C[C@@H]2P1F → C=C/C=P\F.[C-]#[O+]: 56.7 ± 2.1, -3.3 ± 0.5
CC1=CC(=N)C(C)(C=O)CC1 → CC1=CC(N)=C(C)CC1.[C-]#[O+]: 52.3 ± 0.8, +6.6 ± 0.8
CC1(C(=O)C=O)CSC1 → CC1([C]O)CSC1.[C-]#[O+]: 64.1 ± 0.6, +53.5 ± 0.6
CC1(C(=O)C=O)CSC1 → C=C(C)CSC=O.[C-]#[O+]: 63.1 ± 2.1, -5.5 ± 0.6
O=C=CO[C@@H]1O[C@H]1Cl → O=CC(Cl)C=O.[C-]#[O+]: 44.9 ± 0.6, -41.8 ± 0.6
CC1=C2OC12C=C=O → CC#CC=C=O.[C-]#[O+]: 22.7 ± 0.3, -55.3 ± 0.4